Easiest reactions found, calculated (electronic energies, gas phase; products apart; from a machine-learned potential)

O=C=C=C1OC(Cl)CC1=O

| product | reaction energy (kcal/mol) | barrier (kcal/mol) |
|---|---|---|
| Cl.O=C=C=C1OC=CC1=O | 13.4 ± 0.7 | 49.3 ± 0.7 |
| O=C=C=C(Cl)C(=O)CC=O | 11.9 ± 0.7 | 52.5 ± 0.7 |
| O=C=C=C1OC(Cl)C=C1O | 1.1 ± 0.7 | 77.1 ± 0.7 |
| O=C=C=CC(=O)CC(=O)Cl | 2.5 ± 0.7 | 80.9 ± 0.7 |
| O=C=C=COC(Cl)C=C=O | 22.6 ± 0.7 | 82.6 ± 0.7 |
| O=C=C=C1[OH+]C(Cl)C=C1[O-] | 60.4 ± 0.8 | 84.0 ± 0.7 |

* * *

C=NC(=C)OP(C)C

| product | reaction energy (kcal/mol) | barrier (kcal/mol) |
|---|---|---|
| CP(C)OC1=NCC1 | -3.7 ± 0.6 | 33.7 ± 0.6 |
| C=NC(C)=O.C=PC | 23.7 ± 0.6 | 45.4 ± 0.6 |
| C=NC(=C)O.C=PC | 38.2 ± 0.6 | 63.8 ± 0.6 |
| C/N=C1/CCP(C)O1 | -24.7 ± 0.6 | 64.3 ± 2.1 |
| C=N[C-](CC)/[O+]=P/C | 29.1 ± 2.1 | 73.0 ± 0.6 |